Calculated barriers (electronic energies, gas phase; relative to separate molecules; closed-shell steps only; machine-learned potential, ±3 kJ/mol)

reactant: ClC1CO1.O=[N+]([O-])O
product: O=[N+]([O-])OC(Cl)CO
barrier: 153 kJ/mol

reactant: ClC1CO1.O=[N+]([O-])O
product: ON1OCOC(Cl)O1
barrier: 299 kJ/mol

reactant: CS(=O)(=O)C1CO1.O=[N+]([O-])O
product: CS(=O)O.O=CCO[N+](=O)[O-]
barrier: 155 kJ/mol

reactant: C=[N+](C)[O-].FC1CO1
product: C=[N+](C)OCC=O.[F-]
barrier: 86 kJ/mol

reactant: C=[N+](C)[O-].FC1CO1
product: CN(O)CF.[C]1CO1
barrier: 207 kJ/mol

reactant: C=[N+](C)[O-].FC1CO1
product: CN(CF)OC1CO1
barrier: 255 kJ/mol

reactant: C=[N+](C)[O-].OB(O)C1CO1
product: C=NC.OOB(O)C1CO1
barrier: 282 kJ/mol